Computed reactions, easiest found (gas phase, no zero-point energy; products apart; closed-shell steps only)

reaction, barrier, reaction energy (kcal/mol)
C=COC(=O)Cc1cccs1 >> CC=O.O=C=Cc1cccs1  60.4 ± 0.8  +25.1 ± 0.8
C=COC(=O)Cc1cccs1 >> C=CO.O=C=Cc1cccs1  73.9 ± 0.8  +34.3 ± 0.8
C=COC(=O)Cc1cccs1 >> C=C=O.O=CCc1cccs1  74.2 ± 0.8  +26.1 ± 0.8
C=COC(=O)Cc1cccs1 >> C=CO/C(O)=C/c1cccs1  76.7 ± 0.8  +21.5 ± 0.8
C=COC(=O)Cc1cccs1 >> C=COC(=O)/C=C1/C=CCS1  99.6 ± 0.8  +8.0 ± 0.8
C=COC(=O)Cc1cccs1 >> C=C=CC(=S)CC(=O)OC=C  106.8 ± 0.8  +47.1 ± 0.8
C=COC(=O)CCCO >> C=COC1(O)CCCO1  43.0 ± 0.4  +6.6 ± 0.4
C=COC(=O)CCCO >> C=CO.O=C1CCCO1  45.4 ± 0.4  +5.4 ± 0.4
C=COC(=O)CCCO >> O=CCC(=O)CCCO  59.6 ± 0.4  +2.6 ± 0.4
C=COC(=O)CCCO >> CC=O.O=C=CCCO  66.9 ± 0.4  +28.1 ± 0.4
C=COC(=O)CCCO >> C=CO/C(O)=C\CCO  80.1 ± 0.4  +27.8 ± 0.4
C=COC(=O)CCCO >> C=COC(=O)CC.C=O  98.3 ± 0.4  +19.1 ± 0.4
C=COC(=O)CS(C)(=O)=O >> C=COC(=O)C=S(C)(=O)O  59.8 ± 0.7  +37.9 ± 0.7
C=COC(=O)CS(C)(=O)=O >> C=CO/C(O)=C/S(C)(=O)=O  60.4 ± 0.7  +14.3 ± 0.7
C=COC(=O)CS(C)(=O)=O >> CC=O.CS(=O)(=O)C=C=O  61.1 ± 0.7  +24.8 ± 0.7
C=COC(=O)CS(C)(=O)=O >> C#C.CS(=O)(=O)CC(=O)O  64.0 ± 0.7  +29.3 ± 0.7
C=COC(=O)CS(C)(=O)=O >> C=COC1(O)CS(=C)(=O)O1  72.1 ± 0.7  +65.8 ± 0.7
C=COC(=O)CS(C)(=O)=O >> C=C1OC(=O)CS1(C)(=O)O  77.1 ± 0.8  +51.0 ± 0.7
C=COC(=O)Cc1ccc(C)cc1 >> C=CO/C(O)=C/c1ccc(C)cc1  75.0 ± 0.5  +19.9 ± 0.5
C=COC(=O)CCO >> C=COC(=C)O.C=O  49.3 ± 0.3  +46.1 ± 0.3
C=COC(=O)CCO >> C=CO.O=C1CCO1  58.6 ± 0.3  +22.3 ± 0.3
C=COC(=O)CCO >> C=COC1(O)CCO1  61.7 ± 0.3  +24.3 ± 0.3
C=COC(=O)CCO >> C=COC(=O)C=C.O  63.3 ± 0.3  +13.7 ± 0.3
C=COC(=O)CCO >> O=C1CCOCCO1  73.5 ± 0.3  -2.6 ± 0.3
C=COC(=O)CCO >> C=CO/C(O)=C/CO  82.4 ± 0.3  +26.4 ± 0.3
C=COC(=O)CC(=C)C >> C=C1CCCOC(=O)C1  57.1 ± 0.4  -11.5 ± 0.4
C=COC(=O)CC(=C)C >> C#C.C=C(C)CC(=O)O  61.1 ± 0.4  +29.3 ± 0.4
C=COC(=O)CC(=C)C >> C=C(C)C=C=O.CC=O  64.1 ± 0.4  +23.2 ± 0.4
C=COC(=O)CC(=C)C >> C=C(C)CC=O.C=C=O  74.8 ± 0.4  +26.8 ± 0.4
C=COC(=O)CC(=C)C >> C=COC1CC(=C)CO1  92.3 ± 2.0  +17.7 ± 0.4
C=COC(=O)CC(F)F >> C#C.O=C(O)CC(F)F  63.1 ± 0.6  +29.1 ± 0.6
C=COC(=O)CC(F)F >> CC=O.O=C=CC(F)F  64.1 ± 0.6  +27.9 ± 0.6
C=COC(=O)CC(F)F >> C=COC(=O)/C=C/F.F  67.6 ± 0.6  +19.5 ± 0.6
C=COC(=O)CC(F)F >> C=COC(=O)/C=C\F.F  68.1 ± 0.6  +22.3 ± 0.6
C=COC(=O)CC(F)F >> C=CO.O=C=CC(F)F  75.1 ± 0.6  +37.1 ± 0.6
C=COC(=O)CC(F)F >> C=CO/C(O)=C/C(F)F  76.5 ± 0.6  +23.7 ± 0.6
C=COC(=O)CC(F)F >> C=C=O.O[C]CC(F)F  108.8 ± 0.6  +81.1 ± 0.6
C=COC(=O)CC1CO1 >> C=COC(=O)/C=C/CO  58.8 ± 0.4  -11.7 ± 0.4
C=COC(=O)CC1CO1 >> C=COC(=O)CC(C)=O  61.0 ± 2.0  -27.4 ± 0.4
C=COC(=O)CC1CO1 >> C#C.O=C(O)CC1CO1  61.1 ± 0.4  +29.2 ± 0.4
C=COC(=O)CC1CO1 >> C=COC(=O)CCC=O  65.3 ± 2.0  -23.6 ± 0.4
C=COC(=O)CC1CO1 >> CC=O.O=C=CC1CO1  65.8 ± 0.4  +27.1 ± 0.4
C=COC(=O)CC1CO1 >> C=CO/C(O)=C\C1CO1  76.1 ± 0.4  +25.8 ± 0.4